Isomers by computed energy, kJ/mol (gas phase, electronic energies; best shapes found; machine-learned potential, ±2 kJ/mol)

C=CC(C=C=O)(N=C)ON  0
C#COC/N=C(\C=C)ON  112
C#COC/C=C(\N=C)ON  150

BrCN1BC=NCC1  0
C=NB1CN1CCBr  102
C=NC1BN(CBr)C1  107
BrCN1CCN2CB12  113
Br/C=N/CCN1BC1  191